Lowest calculated barriers found (gas phase, electronic energies; relative to separate molecules; products apart, ions in contact; closed-shell steps only; machine-learned potential)

reactant: O/C=C1/C=NCC1Br
product: Br.O=CC1=CCN=C1
reaction energy: +12 ± 1 kcal/mol
barrier: 20 ± 1 kcal/mol

reactant: O/C=C1/C=NCC1Br
product: O/C=C1/[C]NCC1Br
reaction energy: +31 ± 1 kcal/mol
barrier: 78 ± 1 kcal/mol

reactant: O/C=C1/C=NCC1Br
product: OCC1=CN=CC1Br
reaction energy: +9 ± 1 kcal/mol
barrier: 85 ± 1 kcal/mol

reactant: O/C=C1/C=NCC1Br
product: O=CC1=CNCC1Br
reaction energy: -5 ± 1 kcal/mol
barrier: 85 ± 1 kcal/mol

reactant: CSC1(Cl)C=NO1
product: CS/C(Cl)=C\N=O
reaction energy: -1 ± 1 kcal/mol
barrier: 31 ± 1 kcal/mol

reactant: CSC1(Cl)C=NO1
product: C#N.CSC(=O)Cl
reaction energy: -56 ± 1 kcal/mol
barrier: 32 ± 2 kcal/mol

reactant: CSC1(Cl)C=NO1
product: CS[C@]12ON1[C@H]2Cl
reaction energy: +25 ± 1 kcal/mol
barrier: 40 ± 1 kcal/mol

reactant: CSC1(Cl)C=NO1
product: C=S.ClC1=CNO1
reaction energy: +39 ± 1 kcal/mol
barrier: 49 ± 1 kcal/mol

reactant: CSC1(Cl)C=NO1
product: CO/N=C\C(=S)Cl
reaction energy: -6 ± 1 kcal/mol
barrier: 70 ± 1 kcal/mol

reactant: CC1=C=NCCC1(C)O
product: C/C(O)=C(\C)C#N.C=C
reaction energy: -22 ± 1 kcal/mol
barrier: 23 ± 1 kcal/mol

reactant: CC1=C=NCCC1(C)O
product: CC=C=NCCC(C)=O
reaction energy: -22 ± 1 kcal/mol
barrier: 48 ± 1 kcal/mol

reactant: CC1=C=NCCC1(C)O
product: C=C(O)CCNC#CC
reaction energy: +1 ± 1 kcal/mol
barrier: 51 ± 1 kcal/mol

reactant: CC1=C=NCCC1(C)O
product: C=C1CCN=C=C1C.O
reaction energy: +11 ± 1 kcal/mol
barrier: 65 ± 1 kcal/mol

reactant: CC1=C=NCCC1(C)O
product: CC1=C=NCC=C1C.O
reaction energy: +28 ± 1 kcal/mol
barrier: 66 ± 1 kcal/mol

reactant: CCNCCN=N
product: C=NCC.C=NN
reaction energy: +18 ± 1 kcal/mol
barrier: 48 ± 1 kcal/mol

reactant: CCNCCN=N
product: C=CN=N.CCN
reaction energy: +17 ± 1 kcal/mol
barrier: 58 ± 1 kcal/mol

reactant: CCNCCN=N
product: C=NCC.C=[NH+][NH-]
reaction energy: +38 ± 1 kcal/mol
barrier: 63 ± 1 kcal/mol

reactant: CCNCCN=N
product: CCNCC.N#N
reaction energy: -54 ± 1 kcal/mol
barrier: 69 ± 2 kcal/mol

reactant: CCNCCN=N
product: C=C.N=NCCN
reaction energy: +21 ± 1 kcal/mol
barrier: 76 ± 1 kcal/mol

reactant: CP(C)C1CS1.O
product: CO.CPC1CS1
reaction energy: +21 ± 1 kcal/mol
barrier: 97 ± 2 kcal/mol

reactant: CN(C)C.Clc1ccc(C2CS2)cc1
product: C=C(S)c1ccc(Cl)cc1.CN(C)C
reaction energy: +1 ± 1 kcal/mol
barrier: 48 ± 1 kcal/mol

reactant: CN(C)C.Clc1ccc(C2CS2)cc1
product: C=C([S-])c1ccc(Cl)cc1.C[NH+](C)C
reaction energy: 0 ± 1 kcal/mol
barrier: 53 ± 2 kcal/mol

reactant: CN(C)C.Clc1ccc(C2CS2)cc1
product: CN(C)C[C@@]1(Cl)C=C[C@H]([C@H]2CS2)C=C1
reaction energy: +11 ± 1 kcal/mol
barrier: 70 ± 2 kcal/mol

reactant: C=C1C(C)CCP1CCN
product: C[C@H]1CCP2CCNC[C@@H]12
reaction energy: -10 ± 1 kcal/mol
barrier: 62 ± 1 kcal/mol

reactant: C=C1C(C)CCP1CCN
product: C[C@]12CCP(CCN)[C@H]1C2
reaction energy: +3 ± 1 kcal/mol
barrier: 74 ± 2 kcal/mol

reactant: C=C1C(C)CCP1CCN
product: C=CC(C)C(=C)PCCN
reaction energy: +24 ± 1 kcal/mol
barrier: 78 ± 1 kcal/mol

reactant: C=C1C(C)CCP1CCN
product: C=CC(C)CC/P=C\CN
reaction energy: +26 ± 1 kcal/mol
barrier: 85 ± 2 kcal/mol

reactant: C=C1C(C)CCP1CCN
product: C=C1C(C)CCP1C.C=N
reaction energy: +20 ± 1 kcal/mol
barrier: 104 ± 1 kcal/mol

reactant: CO/C(=C(/S)N=N)C(C)CO
product: CO/C(=[C-]/[SH2+])C(C)CO.N#N
reaction energy: +13 ± 1 kcal/mol
barrier: 33 ± 1 kcal/mol

reactant: CO/C(=C(/S)N=N)C(C)CO
product: CO/C(=C(/[S-])N=[NH2+])C(C)CO
reaction energy: -2 ± 1 kcal/mol
barrier: 42 ± 1 kcal/mol

reactant: CO/C(=C(/S)N=N)C(C)CO
product: C/C=C(\OC)C(S)N=N.C=O
reaction energy: +23 ± 1 kcal/mol
barrier: 52 ± 1 kcal/mol

reactant: CO/C(=C(/S)N=N)C(C)CO
product: CO[C@]1([C@H](C)CO)S[C@@H]1N=N
reaction energy: -1 ± 1 kcal/mol
barrier: 53 ± 1 kcal/mol

reactant: CO/C(=C(/S)N=N)C(C)CO
product: CN/N=C(/S)C(=O)C(C)CO
reaction energy: -26 ± 1 kcal/mol
barrier: 56 ± 2 kcal/mol

reactant: CBOCCC
product: CB1CCCO1.[H][H]
reaction energy: +10 ± 1 kcal/mol
barrier: 52 ± 1 kcal/mol

reactant: CBOCCC
product: B1CCCO1.C
reaction energy: +6 ± 1 kcal/mol
barrier: 60 ± 1 kcal/mol

reactant: CBOCCC
product: C[BH-]1CCC[OH+]1
reaction energy: +29 ± 1 kcal/mol
barrier: 69 ± 1 kcal/mol

reactant: CBOCCC
product: C=[O+][BH-](C)CC
reaction energy: +47 ± 1 kcal/mol
barrier: 70 ± 1 kcal/mol

reactant: CBOCCC
product: C=CC.CBO
reaction energy: +14 ± 1 kcal/mol
barrier: 71 ± 1 kcal/mol

reactant: CBOCCC
product: CB=O.CCC
reaction energy: -10 ± 1 kcal/mol
barrier: 80 ± 1 kcal/mol

reactant: CBOCCC
product: CBOC(C)C
reaction energy: -4 ± 1 kcal/mol
barrier: 94 ± 1 kcal/mol

reactant: FC(F)(F)C1CS1
product: C=C(S)C(F)(F)F
reaction energy: +4 ± 1 kcal/mol
barrier: 60 ± 2 kcal/mol

reactant: FC(F)(F)C1CS1
product: F.FC(F)=C1CS1
reaction energy: +41 ± 1 kcal/mol
barrier: 84 ± 1 kcal/mol

reactant: FC(F)(F)C1CS1
product: FSCC=C(F)F
reaction energy: +31 ± 1 kcal/mol
barrier: 88 ± 2 kcal/mol

reactant: CCC[C@H]1CO[C@@H](C)[C@@H](C)[SiH2]1
product: C=C[C@@H](C)[SiH2][C@H](CO)CCC
reaction energy: +13 ± 1 kcal/mol
barrier: 68 ± 1 kcal/mol

reactant: C=CO.NC(=O)C1CS1
product: N[C@](O)(CC=O)[C@H]1CS1
reaction energy: -9 ± 1 kcal/mol
barrier: 25 ± 1 kcal/mol

reactant: C=CO.NC(=O)C1CS1
product: N[C@](O)(CC=O)[C@@H]1CS1
reaction energy: -8 ± 1 kcal/mol
barrier: 26 ± 1 kcal/mol

reactant: C=CO.NC(=O)C1CS1
product: C[C@H](O)OC(=N)[C@H]1CS1
reaction energy: -12 ± 1 kcal/mol
barrier: 37 ± 1 kcal/mol

reactant: C=CO.NC(=O)C1CS1
product: CC(O)O/C(N)=C1\CS1
reaction energy: +12 ± 1 kcal/mol
barrier: 49 ± 1 kcal/mol

reactant: C=CO.NC(=O)C1CS1
product: N=C(OCCO)C1CS1
reaction energy: 0 ± 1 kcal/mol
barrier: 51 ± 1 kcal/mol

reactant: C=CO.NC(=O)C1CS1
product: N/C(OCCO)=C1/CS1
reaction energy: +24 ± 1 kcal/mol
barrier: 62 ± 1 kcal/mol

reactant: C=CO.NC(=O)C1CS1
product: N[C@H](OCC=O)[C@@H]1CS1
reaction energy: +9 ± 1 kcal/mol
barrier: 66 ± 1 kcal/mol

reactant: C=CO.NC(=O)C1CS1
product: N[C]C1CS1.O=CCO
reaction energy: +50 ± 1 kcal/mol
barrier: 83 ± 1 kcal/mol